Computed activation energies (gas phase, no zero-point energy; relative to separate molecules)

**C/C=C\N1CO1.CC/C(Cl)=C/N**
- CC[C@]1(Cl)[C@@H](C)C=NCO[C@H]1N: Ea = 71 ± 9 kJ/mol


**NC(N)B1CCCCC1**
- [NH2+]=CN[BH-]1CCCCC1: Ea = 208 ± 3 kJ/mol
- C=CB(CCC)C(N)N: Ea = 424 ± 3 kJ/mol


**C/N=C(\Cl)C#N.CC[Si](C)(C)S**
- CC[Si](C)(C)S/C(C#N)=N\C.Cl: Ea = 143 ± 4 kJ/mol